Calculated relative energies of isomers, eV (gas phase, no zero-point energy; best shapes found; from a machine-learned potential, ±0.02 eV)

isomer,energy
CCC(C)(F)C(N)=S,0.00
CCC(C)(F)C(=N)S,0.61
C[C@]1(F)CC[C@]1(N)S,1.02

isomer,energy
C=C(C)C1CSCS1,0.00
CC(C)=CCSC=S,0.35
C=C(C)/C=C/SCS,0.67
C[C@]12C[C@@H]1CSCS2,1.23

isomer,energy
C[C@H]1CC2=CCC[C@@H]2CP1,0.00
C=C=C1C[C@H](C)P(C)[C@H]1C,1.15
C=C=C1C[C@H](C)PC[C@H]1C,1.20
C=CPCC(C)C(=C)C=C,1.75

isomer,energy
CC(=O)C(N)(N)C(C)C,0.00
C[C@H]1CO[C@@H](C)C1(N)N,0.22
CCCOC(C)C(=N)N,0.30
CCOCC(C)C(=N)N,0.40

isomer,energy
CC=C=C(C)CC=N,0.00
CC#CC(C)/N=C/C,0.07
C=CNC(C)C#CC,0.31
CC1=C=C(C)C(C)N1,0.66
CC1=C(CC=N)C1C,0.74

isomer,energy
C=C=C(C=C=O)ON,0.00
C#CC(=C=CO)ON,1.02
CC1=C(ON)C1=C=O,1.34
C=C=C(C#CO)ON,1.40